Computed reactions and their energies (electronic energies, gas phase; closed-shell steps only; machine-learned potential, ±2 kJ/mol)

C[C@@]12OC[C@@H]1C[C@H]2Cl

| product | reaction energy (kJ/mol) |
|---|---|
| CC1=C(Cl)CC1CO | -32 |